Easiest reactions found, calculated (gas phase, no zero-point energy; products apart; machine-learned potential, ±3 kJ/mol)

reaction, reaction energy, barrier (kJ/mol)
CSC(N)(O)CC1CC1>>CS.NC(=O)CC1CC1  -15  112
CSC(N)(O)CC1CC1>>CSC(=O)CC1CC1.N  -7  169
CSC(N)(O)CC1CC1>>CS.N=C(O)CC1CC1  29  172
NC(=O)CC(N)(O)C(F)(F)F>>N.NC(=O)CC(=O)C(F)(F)F  79  165
NC(=O)CC(N)(O)C(F)(F)F>>C=C(N)O.NC(=O)C(F)(F)F  132  166
NC(=O)CC(N)(O)C(F)(F)F>>N[C@]1(O)C[C@](N)(C(F)(F)F)O1  103  192
NC(=O)CC(N)(O)C(F)(F)F>>NC(=O)/C=C(\N)C(F)(F)F.O  48  244
NC(=O)CC(N)(O)C(F)(F)F>>N=C(CC(N)=O)C(F)(F)F.O  83  250
NC(=O)CC(N)(O)C(F)(F)F>>N.O=C1CC(O)(C(F)(F)F)N1  119  283
NC(=O)CC(N)(O)C(F)(F)F>>CC(N)(O)C(F)(F)F.N=C=O  74  377
NC(O)(Cl)CCF>>Cl.NC(=O)CCF  -17  23
NC(O)(Cl)CCF>>Cl.N=C(O)CCF  33  83
NC(O)(Cl)CCF>>N.O=C(Cl)CCF  28  163
NC(O)(Cl)CCF>>N=C(Cl)CCF.O  56  259
NC(O)(Cl)CCF>>N/C(Cl)=C\CF.O  83  287
CC(N)(O)OC(F)(F)F>>CC(N)=O.F.O=C(F)F  19  38
CC(N)(O)OC(F)(F)F>>CC(N)=O.OC(F)(F)F  -21  56
CC(N)(O)OC(F)(F)F>>CC(=N)O.OC(F)(F)F  23  74
CC(N)(O)OC(F)(F)F>>CC(=O)OC(F)(F)F.N  9  167
CC(N)(O)OC(F)(F)F>>CC(=N)OC(F)(F)F.O  53  249